Calculated reactions, lowest barriers found (gas phase, no zero-point energy; products apart)

reaction, reaction energy, barrier (kJ/mol)
C=CO[C@H](/C=C/[C@@H]1CO1)OC(F)(F)F>>O=CC[C@@H](/C=C/OC(F)(F)F)[C@@H]1CO1,-53 ± 4,145 ± 4
C=CO[C@H](/C=C/[C@@H]1CO1)OC(F)(F)F>>C=COC=C=CC1CO1.OC(F)(F)F,128 ± 4,220 ± 4
C=CO[C@H](/C=C/[C@@H]1CO1)OC(F)(F)F>>C=COC(/C=C/C(C)=O)OC(F)(F)F,-120 ± 4,266 ± 9
C=CO[C@H](/C=C/[C@@H]1CO1)OC(F)(F)F>>C=COC(C/C=C\C=O)OC(F)(F)F,-99 ± 4,280 ± 9
C=CO[C@H](/C=C/[C@@H]1CO1)OC(F)(F)F>>C=COC(C=C=CCO)OC(F)(F)F,6 ± 4,311 ± 4
C=COC(/C=C/C(C)=O)C(=O)OC>>COC(=O)/C=C\C(CC=O)C(C)=O,-75 ± 2,123 ± 2
C=COC(/C=C/C(C)=O)C(=O)OC>>C=CO/C=C/C=C(/C)OC(=O)OC,23 ± 2,299 ± 2
C=COC(/C=C/C(C)=O)C(=O)OC>>C=COC(=C=O)/C=C/C(C)=O.CO,182 ± 2,326 ± 2